Calculated reactions and barriers (gas phase, no zero-point energy; reactants and products apart; closed-shell steps only; from a machine-learned potential)

N=C(F)[C@@H]1[C@@H]([NH2:2])[NH:1]C=N[C@@H]1[SiH3] → N=C(F)[C@@H]1[C@@H]([NH3+:2])[N-:1]C=N[C@@H]1[SiH3] ([1,3] hydrogen shift): broken N1–H3; formed N2–H3; barrier 46.4 ± 0.8 kcal/mol, reaction energy 32.2 ± 0.8 kcal/mol

N[C@H]1NC=N[C@H]([SiH3])[C@@H]1[C:2](=[NH:1])[F:3] → N[C@H]1NC=N[C@H]([SiH3])[C@@H]1[C:2]#[N:1].[FH:3] (loss of hydrogen fluoride): broken N1–H4, C2–F3; formed F3–H4; barrier 46.9 ± 0.8 kcal/mol, reaction energy 2.9 ± 0.8 kcal/mol

N=C(F)[C@H:1]1[C@@H:2]([SiH3])N=C[NH:3][C@@H:4]1N → N=C(F)/[CH:1]=[CH:4]/N.[SiH3]/[CH:2]=N\C=[NH:3] (retro-[4+2] cycloaddition): broken C1–C2, N3–C4; barrier 48.2 ± 0.8 kcal/mol, reaction energy 36.5 ± 0.8 kcal/mol

FC(=[NH:1])[C@H:2]1[C@@H]([SiH3])N=CN[C@@H:3]1[NH2:4] → F/C([NH2:1])=[CH:2]\C([SiH3])/N=C\N[CH:3]=[NH:4] (rearrangement): broken C2–C3, N4–H5; formed N1–H5; barrier 48.2 ± 0.8 kcal/mol, reaction energy 27.0 ± 0.8 kcal/mol

N=C(F)[C@H]1[C@@H]([SiH3])[N:1]=C[NH:2][C@@H:3]1N → N=C(F)[C@H]1[C@@H]([SiH3])[N:1](C=[NH:2])[C@H:3]1N ([1,3] shift of a group): broken N2–C3; formed N1–C3; barrier 64.1 ± 0.8 kcal/mol, reaction energy 20.1 ± 0.8 kcal/mol

C1C[NH:2][S:3][CH2:4]C1=[CH2:1] → C(C[N:2]=[S:3])C([CH3:1])=[CH2:4] (rearrangement): broken N2–H5, S3–C4; formed C1–H5; barrier 47.3 ± 0.5 kcal/mol, reaction energy 28.9 ± 2.1 kcal/mol

C=C1C[CH2:1][NH:2][S:3]C1 → C=C(C[CH:1]=[NH:2])C[SH:3] (rearrangement): broken C1–H4, N2–S3, N2–H5; formed N2–H4, S3–H5; barrier 85.0 ± 0.5 kcal/mol, reaction energy 4.8 ± 0.5 kcal/mol

C=C1CS[NH:3][CH2:2][CH2:1]1 → C=C(CS[N:3]=[CH2:2])[CH3:1] (rearrangement): broken C1–C2, N3–H4; formed C1–H4; barrier 104.6 ± 0.5 kcal/mol, reaction energy 14.4 ± 0.5 kcal/mol

CC(N)([C:2](C)=[CH2:1])/[C:3](Cl)=C/[CH3:4] → C[C@]1(N)[C:2](C)([CH3:1])[C@@:3]1(Cl)C=[CH2:4] (rearrangement): broken C4–H5; formed C1–H5, C2–C3; barrier 60.0 ± 0.7 kcal/mol, reaction energy 9.7 ± 0.7 kcal/mol

C=C(C)[C:1](C)(/C(Cl)=C/[CH3:3])[NH2:2] → C=C(C)/[C:1](C)=C(/Cl)C=[CH2:3].[NH3:2] (loss of ammonia): broken C1–N2, C3–H4; formed N2–H4; barrier 73.1 ± 0.7 kcal/mol, reaction energy 14.2 ± 0.7 kcal/mol

C=C(C)[C:1](C)([NH2:2])/[C:3](Cl)=C/C → C/C=[CH:3]\Cl.C=C(C)[C:1](C)=[NH:2] (fragmentation): broken C1–C3, N2–H4; formed C3–H4; barrier 77.2 ± 0.7 kcal/mol, reaction energy 15.8 ± 0.7 kcal/mol

COC[C:1]#[N+:2][BH3-:3] → COC[C:1]1=[NH+:2][BH2-:3]1 (rearrangement): broken B3–H4; formed C1–B3, N2–H4; barrier 47.6 ± 0.4 kcal/mol, reaction energy 6.2 ± 0.4 kcal/mol

[BH3-][N+:1]#C[CH2:2][O:3][CH3:4] → [BH3-][NH+:1]=C=[CH2:2].[O:3]=[CH2:4] (loss of formaldehyde): broken C2–O3, C4–H5; formed N1–H5; barrier 65.2 ± 0.4 kcal/mol, reaction energy 29.1 ± 0.5 kcal/mol

C(O[CH3:3])[C:1]#[N+:2][BH3-:4] → C1O[CH2:3][NH+:2]=[C:1]1[BH3-:4] (rearrangement): broken N2–B4, C3–H5; formed C1–B4, N2–C3, N2–H5; barrier 85.6 ± 0.5 kcal/mol, reaction energy -4.2 ± 0.4 kcal/mol

C[P:1]1[S:2]C[C:3]1(C)[F:4] → C[P:1]([C:3]1(C)C[S:2]1)[F:4] (rearrangement): broken P1–S2, C3–F4; formed P1–F4, S2–C3; barrier 43.2 ± 0.5 kcal/mol, reaction energy -12.8 ± 0.5 kcal/mol

C[P:1]1[S:2][CH2:3][C:4]1(C)F → C[C:4](F)=[CH2:3].C[P:1]=[S:2] (retro-[2+2] cycloaddition): broken P1–C4, S2–C3; barrier 49.8 ± 2.1 kcal/mol, reaction energy 20.2 ± 0.5 kcal/mol

CP1SC[C:1]1([CH3:2])[F:3] → CP1SC[C:1]1=[CH2:2].[FH:3] (loss of hydrogen fluoride): broken C1–F3, C2–H4; formed F3–H4; barrier 60.0 ± 0.5 kcal/mol, reaction energy 15.0 ± 0.5 kcal/mol

CP1S[CH2:1][C:2]1(C)[F:3] → CP1S[CH:1]=[C:2]1C.[FH:3] (loss of hydrogen fluoride): broken C1–H4, C2–F3; formed F3–H4; barrier 61.2 ± 0.5 kcal/mol, reaction energy 10.6 ± 0.5 kcal/mol

CC1(F)C[S:3][P:2]1[CH3:1] → CC(F)(C[SH:3])[P:2]=[CH2:1] (rearrangement): broken C1–H4, P2–S3; formed S3–H4; barrier 62.0 ± 0.5 kcal/mol, reaction energy 23.0 ± 0.5 kcal/mol

C1SC[C:2]1=[CH2:1].CC(F)(CF)[SH:3] → CC(F)(CF)[S:3][C:2]1([CH3:1])CSC1 (addition): broken S3–H4; formed C1–H4, C2–S3; barrier 38.0 ± 0.8 kcal/mol, reaction energy -24.6 ± 0.8 kcal/mol

C1SC[C:2]1=[CH2:1].CC(F)(CF)[SH:3] → CC(F)(CF)[S:3][CH2:1][CH:2]1CSC1 (addition): broken S3–H4; formed C1–S3, C2–H4; barrier 54.3 ± 2.1 kcal/mol, reaction energy -22.3 ± 0.8 kcal/mol

C1SC[C:2]1=[CH2:1].CC(F)(S)[CH2:3][F:4] → CC(F)(S)[CH2:3][CH2:1][C:2]1([F:4])CSC1 (two become one): broken C3–F4; formed C1–C3, C2–F4; barrier 82.5 ± 0.8 kcal/mol, reaction energy -32.9 ± 0.8 kcal/mol

C1SC[C:2]1=[CH2:1].FCC(F)(S)[CH3:3] → FCC(F)(S)[CH2:3][C:2]1([CH3:1])CSC1 (addition): broken C3–H4; formed C1–H4, C2–C3; barrier 90.5 ± 0.8 kcal/mol, reaction energy -23.1 ± 0.8 kcal/mol

O=[C:3](N=[O:4])[CH:2](C1CC1)[CH3:1] → C1CC1[CH:2]=[CH2:1].O=[C:3]=N[OH:4] (fragmentation): broken C1–H5, C2–C3; formed O4–H5; barrier 42.5 ± 2.1 kcal/mol, reaction energy 11.2 ± 2.1 kcal/mol

C[CH:1]([C:2](=O)N=[O:3])[CH:4]1CC1 → C[CH:1]=[C:4]1CC1.O=[C:2]=N[OH:3] (fragmentation): broken C1–C2, C4–H5; formed O3–H5; barrier 49.9 ± 2.1 kcal/mol, reaction energy 20.5 ± 2.1 kcal/mol

C[CH:1](C(N=O)=[O:2])C1CC1 → C/[C:1](=C(\N=O)[OH:2])C1CC1 ([1,3] hydrogen shift): broken C1–H3; formed O2–H3; barrier 72.4 ± 2.1 kcal/mol, reaction energy -2.9 ± 2.1 kcal/mol

CC[C:1](/N=C(\N)OC)([SH:2])[CH2:3]C → CC[C:1](/N=C(\N)OC)=[S:2].C[CH3:3] (loss of ethane): broken C1–C3, S2–H4; formed C3–H4; barrier 71.0 ± 0.8 kcal/mol, reaction energy 5.8 ± 0.8 kcal/mol

CC[C:3](S)(/N=[C:4](\N)OC)[CH2:2][CH3:1] → CC/[C:3](S)=N/[CH:4](N)OC.[CH2:1]=[CH2:2] (loss of ethylene): broken C1–H5, C2–C3; formed C4–H5; barrier 75.8 ± 0.8 kcal/mol, reaction energy 37.5 ± 0.8 kcal/mol

CC[C:2](S)(/N=C(/OC)[NH2:3])[CH2:1]C → CC/[C:2](S)=N/C(OC)=[NH:3].C[CH3:1] (loss of ethane): broken C1–C2, N3–H4; formed C1–H4; barrier 82.4 ± 0.8 kcal/mol, reaction energy 19.1 ± 0.8 kcal/mol